Easiest reactions found, calculated (gas phase, electronic energies; closed-shell steps only; from a machine-learned potential)

# C=C1C=CC(C)/C(=N/CCl)S1
- C=C1S/C(=N\CCl)[C@@]2(C)C[C@@H]12: activation energy 61.0 ± 2.2 kcal/mol; ΔE = 3.0 ± 0.8 kcal/mol
- Cc1ccc(C)/c(=N/CCl)s1: activation energy 62.9 ± 0.8 kcal/mol; ΔE = -13.5 ± 0.8 kcal/mol  ([1,5] hydrogen shift)
- C=C=C[C@@H]1[C@@H](C)C(=S)N1CCl: activation energy 68.3 ± 0.8 kcal/mol; ΔE = 25.0 ± 0.8 kcal/mol  ([3,3] sigmatropic shift)
- C=C1S/C(=N\CCl)[C@H]2C[C@@H]1C2: activation energy 78.2 ± 2.1 kcal/mol; ΔE = 7.4 ± 0.8 kcal/mol

# C[C@@H]1OC[C@H](C)C(=N)O1
- C=COCC(C)C(N)=O: activation energy 54.1 ± 0.6 kcal/mol; ΔE = 0.0 ± 0.6 kcal/mol
- C=COCC(C)C(=N)O: activation energy 60.0 ± 0.7 kcal/mol; ΔE = 12.3 ± 0.6 kcal/mol
- C[C@H](C#N)CO[C@@H](C)O: activation energy 63.2 ± 0.6 kcal/mol; ΔE = 2.0 ± 0.6 kcal/mol
- CC1=C(N)OC(C)OC1: activation energy 72.4 ± 0.6 kcal/mol; ΔE = 5.7 ± 0.6 kcal/mol  ([1,3] hydrogen shift)
- C[C@@H]1OC[C@@H]2C[C@]2(N)O1: activation energy 74.5 ± 0.7 kcal/mol; ΔE = 19.5 ± 0.6 kcal/mol
- C=C(C)C(=N)OC(C)O: activation energy 76.3 ± 0.7 kcal/mol; ΔE = 1.7 ± 0.6 kcal/mol